Calculated relative energies of isomers, eV (gas phase, electronic energies; best shapes found; machine-learned potential, ±0.017 eV)

C[C@H](CC=O)[C@H](C)C(=O)O < C[C@@H]1CCO[C@@]1(C)C(=O)O < C[C@H](CC=O)[C@]1(C)O[C@H]1O
0.00, 0.02, 1.63

---

C=CCC(O)(O)CC(C)=O < C=CCC(O)(O)CCC=O < C=CCC(O)(O)/C=C\CO < C=CCC(O)(O)CC1CO1
0.00, 0.19, 0.92, 1.13